Computed barriers and reaction energies (gas phase, no zero-point energy; reactants and products apart; ±0.6 kcal/mol)

reactant: CCC(C)(C)[O:1][CH2:2][OH:3]
product: CCC(C)(C)[OH:1].[CH2:2]=[O:3]
bonds: broken O1–C2, O3–H4; formed O1–H4
barrier: 46 kcal/mol
reaction energy: 15 kcal/mol

reactant: C[CH2:1][C:2](C)(C)[O:3]CO
product: C[CH:1]=[C:2](C)C.OC[OH:3]
bonds: broken C1–H4, C2–O3; formed O3–H4
barrier: 66 kcal/mol
reaction energy: 15 kcal/mol

reactant: CCC(C)(C)O[CH2:1][OH:2]
product: CCC(C)(C)O[CH:1]=[O:2].[H:3][H:4]
bonds: broken C1–H3, O2–H4; formed H3–H4
barrier: 85 kcal/mol
reaction energy: 9 kcal/mol

reactant: CC(C)(C[CH3:1])O[CH2:2][OH:3]
product: CC1(C)C[CH2:1][CH2:2]O1.[OH2:3]
bonds: broken C1–H4, C2–O3; formed C1–C2, O3–H4
barrier: 92 kcal/mol
reaction energy: -2 kcal/mol

reactant: CN(S)[C:4](Cl)=[CH2:3].OCO[C:2]#C[CH3:1]
product: CN(S)[C:4](Cl)([C:2](=C=[CH2:1])OCO)[CH3:3]
bonds: broken C1–H5; formed C2–C4, H5–C3
barrier: 42 kcal/mol
reaction energy: -29 kcal/mol

reactant: CC#COC[OH:1].CN(S)[C:3](Cl)=[CH2:2]
product: CC#COC[O:1][CH2:2][CH:3](Cl)N(C)S
bonds: broken O1–H4; formed O1–C2, H4–C3
barrier: 61 kcal/mol
reaction energy: -17 kcal/mol

reactant: CC#CO[CH2:1]O.CN(S)[C:3](Cl)=[CH2:2]
product: CC#CO[C@H:1](O)[C@:3](Cl)(N(C)S)[CH3:2]
bonds: broken C1–H4; formed C1–C3, H4–C2
barrier: 67 kcal/mol
reaction energy: -28 kcal/mol

reactant: O[C@@H]1N=C[C@H:2]([OH:1])[C:3]1=[S:4]
product: O[C@@H]1N=C[C:2](=[O:1])[C@@H:3]1[SH:4]
bonds: broken O1–H5, C2–H6; formed C3–H6, S4–H5
barrier: 34 kcal/mol
reaction energy: -12 kcal/mol

reactant: O[C@H]1C=N[C@@H:1](O)[C:2]1=[S:3]
product: O[C@H]1C=N[C@:1]2(O)[C@H:2]1[S:3]2
bonds: broken C1–H4; formed C1–S3, C2–H4
barrier: 39 kcal/mol
reaction energy: -3 kcal/mol

reactant: O[C@H]1C=[N:1][C@@H:2]([OH:3])C1=S
product: OC(C=[NH:1])C(=S)[CH:2]=[O:3]
bonds: broken N1–C2, O3–H4; formed N1–H4
barrier: 49 kcal/mol
reaction energy: 5 kcal/mol

reactant: O[CH:1]1[CH2:2][C:3](F)(F)[O:4]1
product: F[C:3](F)=[O:4].O[CH:1]=[CH2:2]
bonds: broken C1–O4, C2–C3
barrier: 39 kcal/mol
reaction energy: 9 kcal/mol

reactant: O[CH:1]1[CH2:2][C:3](F)(F)[O:4]1
product: F[C:3](F)=[CH2:2].O[CH:1]=[O:4]
bonds: broken C1–C2, C3–O4
barrier: 61 kcal/mol
reaction energy: 10 kcal/mol

reactant: OC1O[C:2](F)([F:3])[CH2:1]1
product: OC1O[C:2](F)=[CH:1]1.[FH:3]
bonds: broken C1–H4, C2–F3; formed F3–H4
barrier: 67 kcal/mol
reaction energy: 36 kcal/mol

reactant: FC1(F)C[CH:2]([OH:1])O1
product: FC1(F)C[C:2](=[O:1])O1.[H:3][H:4]
bonds: broken O1–H3, C2–H4; formed H3–H4
barrier: 88 kcal/mol
reaction energy: 15 kcal/mol

reactant: C1C2[SiH2][O:2][N:3]12.FC1=C[C:1]OC1
product: FC1=C[C@:1]2(OC1)[O:2][SiH2][C@@H]1C[N:3]12
bonds: broken O2–N3; formed C1–O2, C1–N3
barrier: 1 kcal/mol
reaction energy: -117 kcal/mol

reactant: C1C2N1O[SiH2:2]2.FC1=C[C:1]OC1
product: FC1=C[C@@H:1]([Si@@H:2]2ON3C[C@H]32)OC1
bonds: broken Si2–H3; formed C1–Si2, C1–H3
barrier: 9 kcal/mol
reaction energy: -62 kcal/mol

reactant: CC1=C[O:1]/[C:2]1=C(/Cl)C#N
product: CC(C=[O:1])=[C:2]=C(Cl)C#N
bonds: broken O1–C2
barrier: 30 kcal/mol
reaction energy: -13 kcal/mol

reactant: C[C:1]1=[CH:2][O:3]/[C:4]1=C(/Cl)C#N
product: C[C:1]#[CH:2].N#CC(Cl)=[C:4]=[O:3]
bonds: broken C1–C4, C2–O3
barrier: 63 kcal/mol
reaction energy: 20 kcal/mol

reactant: N#C/[C:4](Cl)=[C:3]1\O[CH:2]=C1[CH3:1]
product: N#C[C@H:4](Cl)[C@:3]12O[C@H:2]1C2=[CH2:1]
bonds: broken C1–H5; formed C2–C3, C4–H5
barrier: 94 kcal/mol
reaction energy: 45 kcal/mol